Calculated reactions (electronic energies, gas phase; relative to separate molecules; ±0.6 kcal/mol)

# CCSCN(C)N

| product | barrier (kcal/mol) | kind |
|---|---|---|
| C=[N+](C)[NH-].CCS | 44.6 |  |
| CC=S.CN(C)N | 59.8 |  |
| CC[N+](C)(N)C[S-] | 64.6 | [1,3] shift of a group |
| CCS/C=N/C.N | 70.0 | loss of ammonia |
| C=C.CN(N)CS | 73.5 | loss of ethylene |
| C=NCSCC.N | 77.5 | loss of ammonia |


# C#CC(N)=C=C.C1=CC2=C(N1)N2

| product | barrier (kcal/mol) | kind |
|---|---|---|
| C=C1C(N)=C=C[C@H]2NC3=C(N3)[C@@H]12 | 26.6 | [4+2] cycloaddition |


# C=C(Br)C1=CC(C)OC1(C)C

| product | barrier (kcal/mol) | kind |
|---|---|---|
| C[C@H]1OC(C)(C)C2=C(Br)C[C@H]21 | 46.9 | ring closure (ring of 4) |
| C=C(Br)[C-]1C=C(C)[OH+]C1(C)C | 77.5 | [1,2] hydrogen shift |


# C=CO/C(=C\C)C(O)NC

| product | barrier (kcal/mol) | kind |
|---|---|---|
| C=CO/C(C=O)=C\C.CN | 40.0 | loss of methylamine |
| C/C=C1\O[C@H](C)N(C)[C@@H]1O | 51.7 |  |
| C#C.CCC(=O)C(O)NC | 60.3 | loss of acetylene |